Computed reactions and barriers (electronic energies, gas phase; reactants and products apart; closed-shell steps only)

reactant: CCC(=[CH2:1])[O:2][PH:3]F
product: CCC([CH2:1][PH:3]F)=[O:2]
bonds: broken O2–P3; formed C1–P3
barrier: 39.0 ± 0.6 kcal/mol
reaction energy: 1.1 ± 0.5 kcal/mol

reactant: CC[C:2](O[PH:3]F)=[CH2:1]
product: CC[CH:2]1O[P:3](F)[CH2:1]1
bonds: broken P3–H4; formed C1–P3, C2–H4
barrier: 55.9 ± 0.5 kcal/mol
reaction energy: -11.5 ± 0.5 kcal/mol

reactant: C=[C:1](CC)[O:2][PH:3]F
product: C=[CH:1]CC.F[P:3]=[O:2]
bonds: broken C1–O2, P3–H4; formed C1–H4
barrier: 70.4 ± 0.7 kcal/mol
reaction energy: -5.6 ± 0.5 kcal/mol

reactant: C=[C:1]([CH2:2]C)[O:3]PF
product: C=[C:1]=[CH:2]C.FP[OH:3]
bonds: broken C1–O3, C2–H4; formed O3–H4
barrier: 74.7 ± 0.5 kcal/mol
reaction energy: 28.7 ± 0.5 kcal/mol

reactant: CC[C:2](=[CH2:1])[O:3]PF
product: CC[C:2]#[CH:1].FP[OH:3]
bonds: broken C1–H4, C2–O3; formed O3–H4
barrier: 79.8 ± 0.5 kcal/mol
reaction energy: 29.4 ± 0.5 kcal/mol

reactant: CC(C)[C:2](=[CH2:1])[F:3]
product: CC(C)[C:2]#[CH:1].[FH:3]
bonds: broken C1–H4, C2–F3; formed F3–H4
barrier: 72.7 ± 0.4 kcal/mol
reaction energy: 27.5 ± 0.4 kcal/mol

reactant: C=[C:1]([F:2])[CH:3](C)C
product: C=[C:1]=[C:3](C)C.[FH:2]
bonds: broken C1–F2, C3–H4; formed F2–H4
barrier: 75.4 ± 0.4 kcal/mol
reaction energy: 25.3 ± 0.4 kcal/mol

reactant: C[CH:3](C)[C:2](F)=[CH2:1]
product: C[C:3]1(C)[CH2:1][CH:2]1F
bonds: broken C3–H4; formed C1–C3, C2–H4
barrier: 79.2 ± 0.4 kcal/mol
reaction energy: 10.5 ± 0.4 kcal/mol

reactant: C=[C:1](C(C)[CH3:3])[F:2]
product: C=[C:1]1C(C)[CH2:3]1.[FH:2]
bonds: broken C1–F2, C3–H4; formed C1–C3, F2–H4
barrier: 99.9 ± 0.4 kcal/mol
reaction energy: 33.3 ± 0.4 kcal/mol

reactant: C=[C:1]([F:2])[CH:3](C)[CH3:4]
product: C=[C:1]=[CH:3]C.[F:2][CH3:4]
bonds: broken C1–F2, C3–C4; formed F2–C4
barrier: 118.5 ± 2.1 kcal/mol
reaction energy: 41.4 ± 0.4 kcal/mol

reactant: N=[C:1]1C(=[S:3])[CH2:2]1
product: N=[C:1]1C(=[CH2:2])[S:3]1
bonds: broken C1–C2; formed C1–S3
barrier: 13.4 ± 0.3 kcal/mol
reaction energy: -19.8 ± 0.4 kcal/mol

reactant: N=[C:1]1[CH2:2][C:3]1=S
product: N=[C:1]=[CH2:2].[S+]#[C-:3]
bonds: broken C1–C3, C2–C3
barrier: 47.6 ± 2.0 kcal/mol
reaction energy: 14.9 ± 0.4 kcal/mol

reactant: C=N[C:2]#CNC.CCC1([SH:1])NN1
product: C=N[CH:2]([C]NC)[S:1]C1(CC)NN1
bonds: broken S1–H3; formed S1–C2, H3–C2
barrier: 27.8 ± 0.8 kcal/mol
reaction energy: -9.6 ± 0.8 kcal/mol

reactant: CC[N:1]1[CH2:2][CH2:3][C:4]1(C)CO
product: CC[N:1]=[CH2:2].C[C:4](CO)=[CH2:3]
bonds: broken N1–C4, C2–C3
barrier: 63.5 ± 2.1 kcal/mol
reaction energy: 19.4 ± 0.6 kcal/mol

reactant: CC[N:1]1[CH2:2][CH2:3][C:4]1(C)CO
product: CC/[N:1]=[C:4](/C)CO.[CH2:2]=[CH2:3]
bonds: broken N1–C2, C3–C4
barrier: 69.3 ± 2.1 kcal/mol
reaction energy: 20.5 ± 0.6 kcal/mol

reactant: CCN1CC[C:1]1(C)[CH2:2][OH:3]
product: CCN1CC[CH:1]1C.[CH2:2]=[O:3]
bonds: broken C1–C2, O3–H4; formed C1–H4
barrier: 95.9 ± 0.7 kcal/mol
reaction energy: 23.8 ± 0.6 kcal/mol

reactant: C/[O+]=[C:3](\O)[C:2]1(S)S[BH-:1]1C
product: CO[C:3]1(O)[BH-:1](C)[S+]=[C:2]1S
bonds: broken B1–C2; formed B1–C3
barrier: 7.8 ± 0.6 kcal/mol
reaction energy: 1.9 ± 0.6 kcal/mol

reactant: C/[O+]=C(/C1(S)S[BH-:2]1[CH3:1])[OH:3]
product: COC(C1(S)S[BH:2]1)=[O:3].[CH4:1]
bonds: broken C1–B2, O3–H4; formed C1–H4
barrier: 10.3 ± 0.6 kcal/mol
reaction energy: -13.9 ± 0.6 kcal/mol

reactant: C/[O+]=[C:4](\O)C1([SH:3])[BH-:1](C)[S:2]1
product: CO[C@@:4]1(O)[C@]([BH:1]C)([SH:2])[S:3]1
bonds: broken B1–S2, S3–H5; formed S2–H5, S3–C4
barrier: 23.4 ± 0.6 kcal/mol
reaction energy: 1.6 ± 0.6 kcal/mol

reactant: C/[O+]=C(\O)[C:2]1([SH:3])[BH-](C)[S:1]1
product: C/[O+]=C(\O)[C:2]([BH-](C)[SH:1])=[S:3]
bonds: broken S1–C2, S3–H4; formed S1–H4
barrier: 35.7 ± 0.6 kcal/mol
reaction energy: 16.1 ± 0.7 kcal/mol

reactant: CC[C@]([C@H](C)Cl)([SH:1])[NH:2]C
product: CC[C@]([C@H](C)Cl)([S-:1])[NH2+:2]C
bonds: broken S1–H3; formed N2–H3
barrier: 28.6 ± 0.6 kcal/mol
reaction energy: 14.6 ± 0.6 kcal/mol

reactant: CC[C@:1]([C@H](C)Cl)([SH:2])[NH:3]C
product: CC/[C:1](C(C)Cl)=[N:3]\C.[SH2:2]
bonds: broken C1–S2, N3–H4; formed S2–H4
barrier: 35.4 ± 0.6 kcal/mol
reaction energy: 13.4 ± 0.6 kcal/mol

reactant: CN[C@:2]([C@H](C)Cl)([CH2:1]C)[SH:3]
product: CN[C:2](C(C)Cl)=[S:3].C[CH3:1]
bonds: broken C1–C2, S3–H4; formed C1–H4
barrier: 70.0 ± 0.7 kcal/mol
reaction energy: -1.4 ± 0.6 kcal/mol

reactant: CC[C@@:1](NC)([SH:2])[C@H:3](C)Cl
product: CC[C:1](NC)=[S:2].C[CH2:3]Cl
bonds: broken C1–C3, S2–H4; formed C3–H4
barrier: 72.7 ± 0.7 kcal/mol
reaction energy: 0.9 ± 0.6 kcal/mol

reactant: C[C@H](Cl)[C@:2](S)([CH2:1]C)[NH:3]C
product: CC(Cl)/[C:2](S)=[CH:1]/C.C[NH2:3]
bonds: broken C1–H4, C2–N3; formed N3–H4
barrier: 76.9 ± 0.6 kcal/mol
reaction energy: 17.4 ± 0.6 kcal/mol

reactant: CCC([N:2]=[CH2:1])[S:3]N=[C:4]=N
product: CCC1[N:2]2[CH2:1][C:4]([NH-])=N[S+:3]12
bonds: formed C1–C4, N2–S3
barrier: 33.2 ± 0.7 kcal/mol
reaction energy: 14.2 ± 0.6 kcal/mol

reactant: C=N[CH:1](CC)[S:2][N:3]=C=[NH:4]
product: C(#[N:3])[NH2:4].C=N[C:1](CC)=[S:2]
bonds: broken C1–H5, S2–N3; formed N4–H5
barrier: 38.6 ± 0.7 kcal/mol
reaction energy: -2.5 ± 0.6 kcal/mol

reactant: C=N[CH:1](CC)SN=[C:2]=N
product: C=N[C:1](CC)=S=N[CH:2]=N
bonds: broken C1–H3; formed C2–H3
barrier: 50.0 ± 0.6 kcal/mol
reaction energy: 17.6 ± 0.6 kcal/mol